Calculated relative energies of isomers, eV (electronic energies, gas phase; best shapes found; from a machine-learned potential)

C=C=C=C(N=C)N(C=C)CC  0.00
C=C=C=C=NCC/C=N\CC  0.28 ± 0.03
C=C=C=C1[N-]CCC=[N+]1CC  0.54 ± 0.09

CC(=O)[C@@H](C)C[C@H](C)F  0.00
CC(F)CC(C)(C)C=O  0.18 ± 0.03
C=C(F)CC(C)(C)CO  0.71 ± 0.03